[1,5] hydrogen shift, calculated (gas phase, no zero-point energy; closed-shell steps only)

barrier, reaction energy in kJ/mol
C=CC1=C(N)C(=O)[SiH2]O1 → C/C=C1\O[SiH]=C([O-])C1=[NH2+]: 263 ± 3, 116 ± 9
C=C=C=C(CC)C(S)CS → CC#C/C(CC)=C(\S)CS: 273 ± 3, -55 ± 3
CC1=C(C(C)O)CNN=C1F → CC1=C(F)N=NC[C@H]1[C@@H](C)O: 226 ± 3, 49 ± 3
C/N=C(F)\N=C(/Br)C(N)=S → C=N/C(F)=N\C(Br)C(N)=S: 135 ± 3, 12 ± 3
C=C(C)C(=N)/C=C/C → C=C/C=C(/N)C(=C)C: 372 ± 2, 9 ± 2
C=C=NC(=C=O)OC → C#C/N=C(\C=O)OC: 177 ± 2, -43 ± 2